Calculated relative energies of isomers, kcal/mol (gas phase, electronic energies; best shapes found; ±0.6 kcal/mol)

isomer,energy
COC(=O)COP(=O)([O-])OC,0.0
COP(=O)(OC)OCC(=O)[O-],7.6
CO/C(O)=C\OP(=O)([O-])OC,27.9

isomer,energy
OCCC1(Cl)CC=CN=C1Cl,0.0
OCC[C@]1(Cl)C=CC=N[C@H]1Cl,2.4
OCC[C@@]1(Cl)C=NC=C[C@@H]1Cl,4.4
OCC[C@@]1(Cl)C(Cl)=N[C@H]2C[C@H]21,8.0

isomer,energy
C=C1CCBN1,0.0
N=C1CBCC1,30.9
CCBC1=NC1,68.6
BC1(C=C)CN1,72.8
B1CCC12CN2,73.7

isomer,energy
CO[C@@H]1C=C(F)C[C@H]1O,0.0
CO[C@H]1CC(F)=C[C@@H]1O,0.1
COCC/C(F)=C\C=O,5.2
C=C(F)CC(C=O)OC,8.2
CO[C@H]1C[C@@H](F)[C@@H]2O[C@@H]21,10.9